Computed reactant, transition state and product (gas phase, electronic energies; ±0.7 kcal/mol)

Nc1ccc(C(N)C(=O)O)cc1 → NCc1ccc(N)cc1.O=C=O (loss of carbon dioxide)

22
reactant, positions in Å
N -0.233 -2.793 0.782
C -0.108 -1.471 1.367
C 1.153 -1.323 2.229
O 1.866 -2.238 2.529
O 1.391 -0.083 2.700
C -0.185 -0.391 0.319
C 0.889 -0.165 -0.545
C 0.822 0.804 -1.533
C -0.329 1.584 -1.682
N -0.420 2.518 -2.710
C -1.404 1.365 -0.819
C -1.328 0.390 0.165
H 0.290 -2.827 -0.084
H 0.202 -3.468 1.401
H -0.939 -1.322 2.066
H 0.794 0.537 2.265
H 1.797 -0.748 -0.438
H 1.664 0.963 -2.192
H 0.462 2.861 -3.049
H -1.076 3.262 -2.550
H -2.305 1.956 -0.927
H -2.176 0.226 0.817

22
transition state, 73.2 kcal/mol above the reactant
N 0.229 -2.786 0.577
C -0.069 -1.520 1.182
C 1.146 -1.400 2.686
O 1.225 -2.440 3.247
O 1.592 -0.222 2.716
C -0.199 -0.390 0.190
C 0.811 -0.120 -0.737
C 0.696 0.927 -1.636
C -0.434 1.750 -1.624
N -0.580 2.763 -2.563
C -1.439 1.496 -0.688
C -1.318 0.444 0.207
H 0.975 -2.708 -0.099
H 0.518 -3.446 1.289
H -0.977 -1.580 1.777
H 0.812 -0.516 1.688
H 1.710 -0.724 -0.754
H 1.486 1.113 -2.350
H 0.279 3.109 -2.955
H -1.200 3.507 -2.294
H -2.322 2.120 -0.669
H -2.108 0.261 0.921

22
product, -8.4 kcal/mol relative to the reactant
N -0.605 -2.287 1.058
C 0.296 -1.138 1.130
C 1.858 -1.997 3.964
O 1.273 -2.978 3.758
O 2.441 -1.017 4.170
C 0.012 -0.155 0.026
C 1.041 0.397 -0.729
C 0.785 1.329 -1.728
C -0.522 1.730 -1.997
N -0.798 2.622 -3.040
C -1.561 1.172 -1.249
C -1.296 0.244 -0.254
H -0.463 -2.775 0.183
H -0.395 -2.940 1.801
H 0.126 -0.654 2.096
H 1.359 -1.406 1.087
H 2.065 0.097 -0.536
H 1.602 1.740 -2.308
H -0.039 3.248 -3.252
H -1.659 3.130 -2.921
H -2.582 1.465 -1.457
H -2.109 -0.188 0.313

Bond lengths, start to saddle to product (Å; atoms in order): C2-C3 1.53, 1.94, 3.35; O5-H16 0.96, 1.32, 3.29; C2-H16 2.38, 1.43, 1.10


C=C[O-].COC(=O)C1=CC(=O)C=CC1=O → C=COC1C(=O)C=CC(=O)/C1=C(\[O-])OC (addition)

24
reactant, positions in Å
O -2.321 -1.443 0.358
C -1.237 -1.267 -0.182
C -0.482 -2.443 -0.679
C 0.575 -2.339 -1.496
C 1.070 -1.019 -1.925
O 1.834 -0.900 -2.879
C 0.505 0.131 -1.215
C -0.612 0.046 -0.436
C -1.204 1.265 0.146
O -2.297 1.387 0.641
O -0.348 2.323 0.060
C -0.865 3.525 0.609
H -0.891 -3.400 -0.382
H 1.083 -3.203 -1.904
H 0.959 1.084 -1.431
H -1.779 3.827 0.100
H -1.086 3.401 1.668
H -0.087 4.268 0.470
C 0.842 -0.467 2.013
C 1.673 -1.125 1.143
O 2.273 -0.606 0.140
H 0.356 -1.006 2.815
H 0.720 0.606 1.951
H 1.761 -2.215 1.284

24
transition state, 1.0 kcal/mol above the reactant
O -2.387 -1.451 0.285
C -1.286 -1.264 -0.230
C -0.558 -2.469 -0.734
C 0.528 -2.402 -1.514
C 1.074 -1.087 -1.896
O 1.817 -0.956 -2.858
C 0.625 0.048 -1.060
C -0.623 0.011 -0.429
C -1.202 1.232 0.112
O -2.296 1.390 0.603
O -0.330 2.293 0.009
C -0.846 3.505 0.530
H -1.024 -3.410 -0.475
H 0.999 -3.276 -1.946
H 1.038 1.001 -1.344
H -1.756 3.802 0.011
H -1.075 3.407 1.591
H -0.065 4.245 0.381
C 0.900 -0.423 2.149
C 1.680 -0.972 1.193
O 2.078 -0.368 0.098
H 0.601 -1.011 3.007
H 0.585 0.609 2.087
H 1.965 -2.024 1.299

24
product, -2.0 kcal/mol relative to the reactant
O -2.439 -1.364 0.342
C -1.319 -1.187 -0.162
C -0.639 -2.428 -0.671
C 0.447 -2.426 -1.455
C 1.055 -1.137 -1.818
O 1.775 -1.014 -2.796
C 0.760 0.011 -0.878
C -0.614 0.036 -0.350
C -1.173 1.286 0.083
O -2.280 1.526 0.524
O -0.254 2.323 -0.045
C -0.764 3.583 0.343
H -1.157 -3.345 -0.416
H 0.860 -3.322 -1.902
H 1.042 0.938 -1.360
H -1.601 3.885 -0.289
H -1.111 3.571 1.375
H 0.059 4.284 0.231
C 0.895 -0.673 2.250
C 1.674 -0.952 1.204
O 1.874 -0.123 0.149
H 0.802 -1.394 3.050
H 0.330 0.245 2.304
H 2.220 -1.892 1.153

Bond lengths, start to saddle to product (Å; atoms in order): C7-O21 2.35, 1.90, 1.52